Easiest reactions found, calculated (gas phase, no zero-point energy; products apart; closed-shell steps only)

# CCCC(=O)N(C)CC
→ C=C.CCC/C(O)=N\C: barrier 264 ± 3 kJ/mol, ΔE = +140 ± 3 kJ/mol
→ CC/C=C(\O)N(C)CC: barrier 279 ± 3 kJ/mol, ΔE = +102 ± 3 kJ/mol
→ C=C.CCC/C(O)=N/C: barrier 295 ± 3 kJ/mol, ΔE = +147 ± 3 kJ/mol
→ C=C.CCCC(=O)NC: barrier 347 ± 3 kJ/mol, ΔE = +83 ± 3 kJ/mol
→ CC1C(=O)N1C.CCC: barrier 424 ± 9 kJ/mol, ΔE = +204 ± 3 kJ/mol
→ C=NC.CCCC(C)=O: barrier 451 ± 3 kJ/mol, ΔE = +134 ± 3 kJ/mol